Calculated reactions and barriers (gas phase, no zero-point energy; products apart; closed-shell steps only; machine-learned potential)

reactant: CC1=CC=[C:1]2C[C@H:2](Cl)[C@@:3]12C
product: CC1=[C:3](C)[C@:1]2(C=C1)C[C@@H:2]2Cl
bonds: broken C2–C3; formed C1–C2
barrier: 1.01 ± 0.03 eV
reaction energy: -0.30 ± 0.03 eV

reactant: C[C@@]12C(=CC=[C:1]1C)[CH2:2][C@@H:3]2Cl
product: C[C@@]12C(=[CH2:2])C=C[C@:1]1(C)[C@H:3]2Cl
bonds: broken C2–C3; formed C1–C3
barrier: 1.85 ± 0.09 eV
reaction energy: -0.33 ± 0.03 eV

reactant: C[C:1]1=CC=C2C[C@H](Cl)[C@:2]21[CH3:3]
product: C[C:1]1([CH3:3])C=CC2=[C:2]1C(Cl)C2
bonds: broken C2–C3; formed C1–C3
barrier: 2.25 ± 0.03 eV
reaction energy: 0.35 ± 0.03 eV

* * *

reactant: C[CH:1]1[CH2:2]C=C(F)[O:3][CH2:4]1
product: C[CH:1]=[CH2:4].FC(C=[CH2:2])=[O:3]
bonds: broken C1–C2, O3–C4
barrier: 1.95 ± 0.02 eV
reaction energy: 0.64 ± 0.03 eV

reactant: C[CH:1]1CC=C(F)[O:2][CH2:3]1
product: C[C:1](C/C=C(/F)[OH:2])=[CH2:3]
bonds: broken C1–H4, O2–C3; formed O2–H4
barrier: 3.17 ± 0.02 eV
reaction energy: 0.44 ± 0.02 eV

reactant: C[CH:1]1CO[C:3](F)=[CH:2]C1
product: C[C@:1]12CO[C@@:3]1(F)[CH2:2]C2
bonds: broken C1–H4; formed C1–C3, C2–H4
barrier: 3.72 ± 0.02 eV
reaction energy: 0.95 ± 0.02 eV

reactant: CC1C[CH:1]=[C:2](F)O[CH2:3]1
product: C[C@H]1C[C@H:1]2[C@@H:2](F)O[C@@H:3]12
bonds: broken C3–H4; formed C1–C3, C2–H4
barrier: 4.09 ± 0.09 eV
reaction energy: 1.06 ± 0.02 eV

reactant: CC1CC=[C:1](F)[O:2][CH2:3]1
product: CC(C/C=[CH:1]/F)[CH:3]=[O:2]
bonds: broken C1–O2, C3–H4; formed C1–H4
barrier: 4.90 ± 0.02 eV
reaction energy: 0.46 ± 0.02 eV

* * *

reactant: C[C@H]1CC[SiH2][CH2:1][C@:2]1(C)[OH:3]
product: CC1CC[SiH2][CH:1]=[C:2]1C.[OH2:3]
bonds: broken C1–H4, C2–O3; formed O3–H4
barrier: 2.80 ± 0.03 eV
reaction energy: 0.56 ± 0.03 eV

reactant: C[C@H]1CC[SiH2]C[C@:1]1([CH3:2])[OH:3]
product: CC1CC[SiH2]C[C:1]1=[CH2:2].[OH2:3]
bonds: broken C1–O3, C2–H4; formed O3–H4
barrier: 2.85 ± 0.03 eV
reaction energy: 0.59 ± 0.03 eV

reactant: C[C@H:1]1CC[SiH2]C[C@:2]1(C)[OH:3]
product: C[C:1]1=[C:2](C)C[SiH2]CC1.[OH2:3]
bonds: broken C1–H4, C2–O3; formed O3–H4
barrier: 2.90 ± 0.03 eV
reaction energy: 0.59 ± 0.03 eV

reactant: C[C@H]1CC[SiH2][CH2:1][C@:2]1(C)[OH:3]
product: CC(CC[SiH2][CH3:1])[C:2](C)=[O:3]
bonds: broken C1–C2, O3–H4; formed C1–H4
barrier: 3.53 ± 0.03 eV
reaction energy: 0.17 ± 0.03 eV

reactant: C[C@H]1CC[SiH2]C[C@:1]1([CH3:2])[OH:3]
product: CC1CC[SiH2]C[C:1]1=[O:3].[CH4:2]
bonds: broken C1–C2, O3–H4; formed C2–H4
barrier: 3.68 ± 0.03 eV
reaction energy: 0.20 ± 0.03 eV

reactant: C[C@H:1]1CC[SiH2]C[C@:2]1(C)[OH:3]
product: C[CH2:1]CC[SiH2]C[C:2](C)=[O:3]
bonds: broken C1–C2, O3–H4; formed C1–H4
barrier: 3.77 ± 0.03 eV
reaction energy: 0.19 ± 0.03 eV

* * *

reactant: C[C:1](C#CC#N)([OH:2])[O:3]CN
product: C[C:1](C#CC#N)=[O:2].NC[OH:3]
bonds: broken C1–O3, O2–H4; formed O3–H4
barrier: 1.93 ± 0.03 eV
reaction energy: 0.48 ± 0.03 eV

reactant: C[C:1](O)(C#[C:2]C#N)[O:3][CH2:4]N
product: C[C:1](O)=C=[CH:2]C#N.N[CH:4]=[O:3]
bonds: broken C1–O3, C4–H5; formed C2–H5
barrier: 1.99 ± 0.03 eV
reaction energy: -0.34 ± 0.03 eV

reactant: C[C:1](OC[NH2:4])([OH:2])[C:3]#CC#N
product: C[C:1](OC[NH2:4])=[O:2].N#CC#[CH:3]
bonds: broken C1–C3, O2–H5, N4–H6; formed C3–H6, N4–H5
barrier: 2.00 ± 0.03 eV
reaction energy: -0.18 ± 0.03 eV

reactant: CC(O)(C#CC#N)[O:1][CH2:2][NH2:3]
product: CC(O)(C#CC#N)[OH:1].[CH2:2]=[NH:3]
bonds: broken O1–C2, N3–H4; formed O1–H4
barrier: 2.14 ± 0.03 eV
reaction energy: 0.78 ± 0.03 eV

reactant: N#CC#C[C:2](OCN)([CH3:1])[OH:3]
product: N#CC#C[C:2](OCN)=[CH2:1].[OH2:3]
bonds: broken C1–H4, C2–O3; formed O3–H4
barrier: 3.30 ± 0.03 eV
reaction energy: 0.62 ± 0.03 eV

* * *

reactant: CC/C(C#[C:2]C)=C/C=[CH2:1]
product: CCC1=C=[C:2](C)[CH2:1]C=C1
bonds: formed C1–C2
barrier: 1.70 ± 0.02 eV
reaction energy: 0.56 ± 0.02 eV

reactant: CC/C(C#[C:4]C)=[CH:3]/[CH:2]=[CH2:1]
product: CCC1=C=[C:4](C)[C@H:2]2[CH2:1][C@@H:3]12
bonds: formed C1–C3, C2–C4
barrier: 2.82 ± 0.09 eV
reaction energy: 1.96 ± 0.09 eV

reactant: CC#C/[C:2](=C\C=[CH2:1])C[CH3:3]
product: CC#C[C:2]1(/C=C\[CH3:1])C[CH2:3]1
bonds: broken C3–H4; formed C1–H4, C2–C3
barrier: 3.33 ± 0.02 eV
reaction energy: 0.64 ± 0.02 eV

reactant: C=[CH:1]/[CH:2]=C(\C#[C:3]C)CC
product: C=[C:1]1[CH2:2]C(CC)=C=[C:3]1C
bonds: broken C1–H4; formed C1–C3, C2–H4
barrier: 3.38 ± 0.09 eV
reaction energy: 1.38 ± 0.09 eV

reactant: C=C/[CH:1]=[C:2](\C#CC)C[CH3:3]
product: C=C[CH2:1][C:2]1(C#CC)C[CH2:3]1
bonds: broken C3–H4; formed C1–H4, C2–C3
barrier: 3.70 ± 0.09 eV
reaction energy: 0.65 ± 0.02 eV

* * *

reactant: CC#CN1C(O[BH-:3]2C[CH:2]2F)=[C:1]=[S+]N1C
product: CC#CN1C2=[C:1](SN1C)[CH:2](F)C[BH:3]O2
bonds: broken C2–B3; formed C1–C2
barrier: 0.16 ± 0.10 eV
reaction energy: -3.79 ± 0.10 eV